Partners for CC(=C=O)c1cccs1: lowest computed barriers found (electronic energies, gas phase; relative to separate molecules; ±0.03 eV)

| partner | products | barrier (eV) | reaction energy (eV) |
|---|---|---|---|
| methylborane | CBO/C=C(/C)c1cccs1 | 0.24 | -2.73 |
| acetic acid | CC(=O)O/C(O)=C(/C)c1cccs1 | 0.39 | -0.50 |
| phosphaethene | CC1=C2SC=CC2CPC1=O | 0.46 | -1.67 |
| hydroxyborane | C/C(C=O)=C1\SC=CC1BO | 0.69 | -0.94 |
| silane | CC([SiH3])(C=O)c1cccs1 | 1.08 | -1.23 |
| pyrrole | C[C@]1(c2cccs2)C(=O)[C@@H]2C=C[C@H]1N2 | 1.18 | -0.33 |
| hydrogen sulfide | C/C(C(=O)S)=C1/CC=CS1 | 1.23 | -0.75 |
| phosphine | CC(C(=O)P)c1cccs1 | 1.74 | -1.13 |